CS(=O)(=O)/C=C/[N+](=O)[O-] with 7 partners: lowest calculated barriers found (electronic energies, gas phase; reactants and products apart)

- methylborane → CBOS(C)(=O)=CC[N+](=O)[O-] (barrier 40 ± 3 kJ/mol, reaction energy -120 ± 3 kJ/mol)
- hydrogen bromide → CS(=O)(O)=CC(Br)[N+](=O)[O-] (barrier 84 ± 3 kJ/mol, reaction energy +73 ± 3 kJ/mol)
- ammonia → CS(=O)(=O)/C=C/N.O=NO (barrier 92 ± 3 kJ/mol, reaction energy -53 ± 3 kJ/mol)
- hydrogen sulfide → CS(=O)(=O)C(S)/C=[N+](/[O-])O (barrier 102 ± 3 kJ/mol, reaction energy -52 ± 3 kJ/mol)
- hydrogen fluoride → CS(=O)(O)=CC(F)[N+](=O)[O-] (barrier 138 ± 3 kJ/mol, reaction energy +87 ± 3 kJ/mol)
- phosphine → CS(=O)(=O)/C=C/N(O)OP (barrier 141 ± 9 kJ/mol, reaction energy -63 ± 3 kJ/mol)
- dimethylamine → CN(C)[N+]([O-])(O)/C=C/S(C)(=O)=O (barrier 160 ± 4 kJ/mol, reaction energy +78 ± 4 kJ/mol)